Loss of hydrogen sulfide, calculated (gas phase, electronic energies; products apart; closed-shell steps only)

(barrier, reaction energy; kJ/mol)
N=C1CCC(O)(S)S1 | N=C1CCC(=O)S1.S | 171 ± 2 | +9 ± 2
O=C(S)NC(Cl)N1C=NCC1 | O=C=NC(Cl)N1C=NCC1.S | 220 ± 3 | +79 ± 3
C=N[C@](S)(Cl)C[C@@H](C)CP | C=N/C(Cl)=C/C(C)CP.S | 232 ± 3 | +58 ± 3
CC(C)(S)C1(O)CCC=C1Cl | C=C(C)C1(O)CCC=C1Cl.S | 250 ± 3 | +81 ± 3
CC(F)(S)OCBr | C=C(F)OCBr.S | 265 ± 2 | +113 ± 2
CCCC(S)C(C)C | CC/C=C/C(C)C.S | 277 ± 3 | +82 ± 2
C#C[C@H]1CC[C@@H]1S | C#CC1=CCC1.S | 305 ± 2 | +94 ± 2
CS[C@]1(S)C[C@@H]1C | CSC1=C(C)C1.S | 307 ± 9 | +173 ± 2
CS[C@]1(S)C[C@@H]1C | CSC1=CC1C.S | 307 ± 9 | +179 ± 2
C[C@H](S)[C@@](C)(N)OCO | C=CC(C)(N)OCO.S | 310 ± 3 | +107 ± 3
CCCC(F)CS | C=C(F)CCC.S | 332 ± 9 | +83 ± 2
C[C@]1(S)CC[C@H]1CN | CC1=C(CN)CC1.S | 335 ± 9 | +99 ± 2